Computed reactions and their energies (gas phase, electronic energies; products apart; machine-learned potential, ±0.5 kcal/mol)

Reactions of O=C(Cl)/C=C\CO
1. O/C=C/C=C(\O)Cl; ΔE = 12.9 kcal/mol
2. O/C(Cl)=C\C1CO1; ΔE = 25.2 kcal/mol
3. OC1(Cl)C=CCO1; ΔE = -0.4 kcal/mol
4. Cl.O=C=C/C=C/O; ΔE = 23.3 kcal/mol
5. Cl.O=C=C=CCO; ΔE = 40.1 kcal/mol
6. OCC1C=C(Cl)O1; ΔE = 31.6 kcal/mol
7. O=C(Cl)CC1CO1; ΔE = 10.9 kcal/mol
8. C=CC(O)C(=O)Cl; ΔE = 1.1 kcal/mol